Isomers, calculated energies in kJ/mol (gas phase, no zero-point energy; best shapes found; from a machine-learned potential, ±2 kJ/mol)

isomer,energy
COC(=O)NC(=O)NCF,0
COC(=O)N/C(O)=N\CF,59
CO/C(O)=N\C(=O)NCF,64

isomer,energy
C=C1NCNC(F)=C1C,0
C=NC(=C)C(C)C(=N)F,37
CC(C(=N)F)C1=NCC1,41
C=NC(=C)/C(C)=C(/N)F,74
C=C=NCN/C(F)=C/C,114
C[C@H]1C2=NCN[C@@]1(F)C2,262

isomer,energy
CC(=S)SN(C)N=C=CBr,0
CC1SN(C)N(C#CBr)S1,95
C/N=S1/C(Br)=C=NSC1C,123

isomer,energy
C/C=N/O/C=N\C=O,0
C[C@H]1NO[C@H]1N=C=O,9
C=CNO/C=N\C=O,55
C[C@@H]1[C@@H]2N=C(O)N1O2,118

isomer,energy
C=C/C=C(\Br)OC,0
COC1CC=C1Br,45
CO[C@@]1(Br)[C@H]2C[C@H]21,105

isomer,energy
CC1CC(=O)/C1=C\N,0
C[C@H]1CC(=O)[C@@H]1C=N,23
CC1CC(O)=C1C=N,43
CC(C=C=O)/C=C/N,45
C[C@H]1CC(=O)[C@H]1[C]N,156